Calculated reaction path (gas phase, electronic energies; machine-learned potential, ±2 kJ/mol)

C=C=C(C=C=N)OCC → C=C1C(=N)C=C1OCC (ring closure (ring of 4))

Reactant (Å):
C -2.37 0.32 -0.80
C -1.23 0.27 -0.16
C -0.12 0.23 0.55
C -0.06 0.51 1.99
C -1.08 0.30 2.80
N -1.98 -0.02 3.56
O 1.11 -0.07 0.05
C 1.15 -0.33 -1.35
C 2.57 -0.63 -1.72
H -3.03 -0.54 -0.87
H -2.70 1.23 -1.30
H 0.86 0.91 2.39
H -2.69 0.70 3.71
H 0.49 -1.18 -1.57
H 0.76 0.54 -1.88
H 2.65 -0.84 -2.79
H 3.22 0.21 -1.48
H 2.93 -1.51 -1.17

Transition state (Å), 82 kJ/mol above it:
C -2.17 0.42 -0.54
C -1.21 0.13 0.33
C 0.10 0.25 0.73
C 0.08 0.58 2.11
C -1.18 0.22 2.48
N -2.01 -0.21 3.29
O 1.22 -0.09 0.09
C 1.08 -0.31 -1.32
C 2.46 -0.57 -1.87
H -3.17 0.03 -0.41
H -2.00 1.08 -1.38
H 0.80 1.14 2.68
H -2.98 -0.05 3.05
H 0.42 -1.16 -1.47
H 0.63 0.57 -1.77
H 2.40 -0.76 -2.94
H 3.11 0.28 -1.70
H 2.91 -1.44 -1.39

Product (Å), at -84 kJ/mol:
C -2.08 -0.15 -0.29
C -1.18 0.02 0.68
C 0.28 0.12 0.88
C 0.19 0.29 2.24
C -1.28 0.21 2.18
N -2.20 0.27 3.05
O 1.34 0.07 0.08
C 1.06 -0.09 -1.32
C 2.38 -0.13 -2.03
H -3.13 -0.17 -0.04
H -1.80 -0.26 -1.33
H 0.91 0.43 3.03
H -3.11 0.17 2.60
H 0.51 -1.02 -1.46
H 0.44 0.74 -1.65
H 2.22 -0.23 -3.10
H 2.93 0.80 -1.85
H 2.99 -0.96 -1.69

Bond lengths, start to saddle to product (Å; atoms in order): C2–C5 2.96, 2.15, 1.52


O=C=C1B[C@@H]2O[C@H]12 → O=C=C=CC1BO1

Reactant (Å):
O 0.07 0.64 3.16
C 0.07 0.42 2.02
C 0.12 0.19 0.73
B 0.35 0.99 -0.56
C -0.03 -0.30 -1.41
O -1.33 -0.77 -0.89
C -0.18 -1.03 -0.12
H 0.77 2.07 -0.79
H 0.25 -0.74 -2.35
H 0.07 -2.06 0.11

Transition state (Å), 56 kJ/mol above it:
O 0.22 0.44 3.21
C 0.23 0.24 2.07
C 0.37 0.09 0.77
B 0.01 0.93 -0.63
C 0.21 -0.41 -1.39
O -1.17 -0.03 -1.04
C 0.12 -1.03 -0.06
H -0.01 2.08 -0.88
H 0.38 -0.88 -2.35
H -0.21 -2.02 0.21

Product (Å), at -67 kJ/mol:
O 0.03 -0.56 3.69
C 0.05 -0.52 2.52
C -0.09 -0.29 1.25
B -0.10 1.29 -1.46
C -0.05 -0.23 -1.23
O -1.25 0.69 -1.21
C 0.33 -0.78 0.07
H 0.32 2.36 -1.68
H -0.08 -0.92 -2.06
H 1.01 -1.62 0.02

Changing bonds at start, saddle and product (Å; atoms numbered as listed): C3–B4 1.53, 1.67, 3.14; O6–C7 1.40, 1.90, 2.51; B4–O6 2.46, 1.58, 1.32